Isomers by computed energy, eV (gas phase, electronic energies; best shapes found; ±0.02 eV)

| isomer | energy |
|---|---|
| CC(=O)OCC[N+](=O)[O-] | 0.00 |
| CC(=O)OCCON=O | 0.08 |
| CC(=O)OC/C=[N+](\[O-])O | 0.57 |
| CC(=O)OC/C=[N+](/[O-])O | 0.64 |

| isomer | energy |
|---|---|
| FC1=CCC=CN1 | 0.00 |
| N=CC1C/C1=C\F | 1.63 |
| N/C=C\CC#CF | 2.25 |

| isomer | energy |
|---|---|
| CC(=N)C=C=C(C)S | 0.00 |
| CC=C=C/C(C)=N/S | 0.35 |
| CC#C/C=C(/C)NS | 0.49 |
| CC#CCC1(C)NS1 | 0.77 |

| isomer | energy |
|---|---|
| CC(=O)NCCO | 0.00 |
| CC(=O)OCCN | 0.14 |
| CC1(O)NCCO1 | 0.49 |
| C=C(O)OCCN | 1.26 |
| CC(=O)O[CH-]C[NH3+] | 2.64 |

| isomer | energy |
|---|---|
| CC1(C)CC(F)N1 | 0.00 |
| CC(C)(F)N1CC1 | 0.32 |
| CC1(C)CCN1F | 1.95 |

| isomer | energy |
|---|---|
| C=C(C)CCOC(C)=O | 0.00 |
| CC1=CCOC(C)(O)C1 | 0.17 |
| C=C1OCCC(C)CO1 | 0.87 |
| CC1=CCOC(C)OC1 | 0.88 |
| C=C1CCOC(C)OC1 | 0.91 |
| C=C(C)CCOC(=C)O | 1.16 |